Computed activation energies (electronic energies, gas phase; relative to separate molecules; closed-shell steps only; from a machine-learned potential, ±0.7 kcal/mol)

# C=CCP(C)N.O=c1oosc1=O
→ CP(N)/C=C\CC1(O)SOOC1=O: activation energy 21.5 kcal/mol
→ CP(N)/C=C/CC1(O)OOSC1=O: activation energy 26.6 kcal/mol
→ CP(N)/C=C/COC1SOOC1=O: activation energy 40.3 kcal/mol


# CSC1=NCCCC1C
→ C=CCC(C)C(=N)SC: activation energy 81.2 kcal/mol
→ C=C[C@@H](C)[C@@H](N=C)SC: activation energy 94.5 kcal/mol
→ C=S.CC1C=NCCC1: activation energy 112.3 kcal/mol


# C=C=NC(Cl)(NC)OC
→ C=C/N=C(/Cl)OC.C=N: activation energy 39.7 kcal/mol
→ C=C/N=C(\Cl)NC.C=O: activation energy 41.9 kcal/mol
→ C/N=C(\Cl)OC.C=C=N: activation energy 44.7 kcal/mol
→ C=C=N/C(Cl)=N/C.CO: activation energy 62.4 kcal/mol
→ C=C=N/C(Cl)=N\C.CO: activation energy 62.8 kcal/mol
→ C#C/N=C(\Cl)NC.CO: activation energy 63.2 kcal/mol